[1,3] hydrogen shift, calculated barrier and reaction energy (gas phase, electronic energies; closed-shell steps only; ±0.6 kcal/mol)

barrier, reaction energy in kcal/mol
CC#CC(=S)C(Br)O[SiH3]>>CC#C/C(S)=C(/Br)O[SiH3]  61.5  +2.4
CC/C=C(/C#N)CC>>C/C=C(\C#N)CCC  84.0  -1.9
CC(=N)SC[SiH3]>>C=C(N)SC[SiH3]  67.0  +9.1
C=C1CC(=N)C=C(N)O1>>C=C1CC([NH-])=CC(=N)[OH+]1  63.7  +57.2
NCN(S)CCC=O>>NCN(S)C/C=C\O  76.5  +7.4
CCS[Si@@H](S)[C@H](C)O>>CC[SH+][SiH]([S-])C(C)O  31.5  +21.2
CO[C@@](N)(OP)[C@@H]1CN1>>COC([NH3+])(OP)[C-]1CN1  77.9  +59.3
CNOC(NN[SiH3])/C(C)=C/N>>CNO[C@@H](NN[SiH3])[C@@H](C)C=N  72.3  +0.6
OC/C(O)=C(/O)S>>OCC(O)C(O)=S  50.0  -11.1
O=C1O[C@@H]2CC(=S)[C@H]1N2>>O=C1O[C@@H]2C=C(S)[C@H]1N2  70.9  +11.0